Calculated reactions, lowest barriers found (gas phase, no zero-point energy; products apart; ±0.7 kcal/mol)

# COC[C@@H](C)[C@@H](N)[C@@H](O)S
* COC[C@@H](C)[C@@H](N)C=S.O, barrier 45.3 kcal/mol, ΔE 14.6 kcal/mol  (loss of water)
* COC[C@@H](C)[C@@H](N)C=O.S, barrier 49.9 kcal/mol, ΔE 12.7 kcal/mol  (loss of hydrogen sulfide)
* COCC(C)/C(N)=C\O.S, barrier 64.9 kcal/mol, ΔE 18.2 kcal/mol  (loss of hydrogen sulfide)
* COCC(C)CN.OC=S, barrier 72.5 kcal/mol, ΔE 14.7 kcal/mol
* C.C/C=C(/N)C(O)S.C=O, barrier 91.0 kcal/mol, ΔE 27.1 kcal/mol
* CCCOC.N/C=C(/O)S, barrier 113.0 kcal/mol, ΔE 22.5 kcal/mol